Calculated reactions (electronic energies, gas phase; relative to the pair in contact)

From FCc1ccc[nH]1.[C-]#N
* C#N.FCc1ccc[n-]1, barrier 5.7 ± 0.6 kcal/mol  (hydrogen transfer between molecules)
* N#CC1C=CN[C-]1CF, barrier 57.4 ± 0.6 kcal/mol  (addition)
* N#CC1C=C(CF)N[CH-]1, barrier 64.2 ± 0.6 kcal/mol  (addition)
* N#CF.[CH2-]c1ccc[nH]1, barrier 75.2 ± 2.1 kcal/mol  (halogen transfer)